Calculated reactions, lowest barriers found (electronic energies, gas phase; products apart)

# C=C(CCO)C(C)(OC)[SiH2]C
  C=O.C[SiH2]/C(C)=C(/C)CCO   barrier 47.9 ± 0.8 kcal/mol, reaction energy 7.7 ± 0.8 kcal/mol
  C=C(CCO[SiH2]C)C(C)OC   barrier 60.0 ± 0.8 kcal/mol, reaction energy -28.5 ± 0.8 kcal/mol
  C=C(CCO)/C(C)=[SiH]/C.CO   barrier 72.1 ± 0.8 kcal/mol, reaction energy 30.2 ± 0.8 kcal/mol
  CO[C@](C)([SiH2]C)[C@H]1CCOC1   barrier 78.6 ± 0.8 kcal/mol, reaction energy -5.8 ± 0.8 kcal/mol
  C=C(C)C(C)(OC)[SiH2]C.C=O   barrier 93.0 ± 0.8 kcal/mol, reaction energy 18.6 ± 0.8 kcal/mol

# CNCNC(C)O
  CC=O.CNCN   barrier 41.0 ± 0.5 kcal/mol, reaction energy 13.6 ± 0.5 kcal/mol
  C=NC(C)O.CN   barrier 50.3 ± 0.5 kcal/mol, reaction energy 17.8 ± 0.5 kcal/mol
  C/C=N\CNC.O   barrier 55.5 ± 0.5 kcal/mol, reaction energy 13.7 ± 0.5 kcal/mol
  C=CNCNC.O   barrier 58.8 ± 0.5 kcal/mol, reaction energy 15.5 ± 0.5 kcal/mol
  C/C=N/CNC.O   barrier 59.9 ± 0.5 kcal/mol, reaction energy 10.3 ± 0.5 kcal/mol
  C.CNCNC=O   barrier 78.9 ± 0.5 kcal/mol, reaction energy -4.9 ± 0.5 kcal/mol

# CC(=O)OCC=O
  CC(=O)O/C=C\O   barrier 45.3 ± 0.3 kcal/mol, reaction energy 6.3 ± 0.3 kcal/mol
  CC1(O)OC=CO1   barrier 45.5 ± 0.3 kcal/mol, reaction energy 13.9 ± 0.4 kcal/mol
  CC(=O)OC1CO1   barrier 55.3 ± 0.3 kcal/mol, reaction energy 19.0 ± 0.3 kcal/mol
  C=C1OCC(O)O1   barrier 56.8 ± 0.3 kcal/mol, reaction energy 18.3 ± 0.3 kcal/mol
  CC1OCC(=O)O1   barrier 67.8 ± 0.4 kcal/mol, reaction energy -4.0 ± 0.3 kcal/mol
  CC(=O)O/C=C/O   barrier 69.1 ± 0.3 kcal/mol, reaction energy 10.1 ± 0.3 kcal/mol
  C=C=O.O=CCO   barrier 75.2 ± 0.3 kcal/mol, reaction energy 37.4 ± 0.3 kcal/mol
  C=C(O)OCC=O   barrier 75.9 ± 0.3 kcal/mol, reaction energy 26.6 ± 0.3 kcal/mol
  CC(=O)O.[C]1CO1   barrier 79.4 ± 0.4 kcal/mol, reaction energy 71.6 ± 0.3 kcal/mol
  O=C1CC(O)CO1   barrier 84.4 ± 0.3 kcal/mol, reaction energy -5.9 ± 0.3 kcal/mol
  C[C]O.O=CC=O   barrier 99.5 ± 0.3 kcal/mol, reaction energy 85.1 ± 0.3 kcal/mol

# CCN(C#CNC)OC
  C=O.CCN=C=CNC   barrier 18.0 ± 0.6 kcal/mol, reaction energy -33.2 ± 0.6 kcal/mol
  CCN=C=C(NC)OC   barrier 33.0 ± 0.8 kcal/mol, reaction energy -43.5 ± 0.6 kcal/mol
  C=O.CCNC#CNC   barrier 35.5 ± 2.1 kcal/mol, reaction energy -20.9 ± 0.6 kcal/mol
  C=C.CNC=C=NOC   barrier 45.4 ± 0.7 kcal/mol, reaction energy 6.9 ± 0.7 kcal/mol